Computed reactions and barriers (gas phase, no zero-point energy; products apart; closed-shell steps only; ±2 kJ/mol)

reactant: CP1CC[O:1][C:2]1(C)[OH:3]
product: CP(CC[OH:1])[C:2](C)=[O:3]
bonds: broken O1–C2, O3–H4; formed O1–H4
barrier: 179 kJ/mol
reaction energy: 21 kJ/mol

reactant: C[C:3]1([OH:4])OCC[P:2]1[CH3:1]
product: C[C:3]1([CH3:1])OCC[P:2]1[OH:4]
bonds: broken C1–P2, C3–O4; formed C1–C3, P2–O4
barrier: 246 kJ/mol
reaction energy: -49 kJ/mol

reactant: C[P:1]1CCO[C:2]1(C)[OH:3]
product: C[PH:1]CCO[C:2](C)=[O:3]
bonds: broken P1–C2, O3–H4; formed P1–H4
barrier: 262 kJ/mol
reaction energy: -23 kJ/mol

reactant: CP1CCO[C:1]1([CH3:2])[OH:3]
product: CP1CCO[C:1]1=[CH2:2].[OH2:3]
bonds: broken C1–O3, C2–H4; formed O3–H4
barrier: 267 kJ/mol
reaction energy: 70 kJ/mol

reactant: CP1C(C)(O)[O:3][CH2:2][CH2:1]1
product: CP(C(C)(O)[OH:3])[CH:1]=[CH2:2]
bonds: broken C1–H4, C2–O3; formed O3–H4
barrier: 331 kJ/mol
reaction energy: 44 kJ/mol

reactant: CP1CCO[C:1]1([CH3:2])[OH:3]
product: CP1CCO[C:1]1=[O:3].[CH4:2]
bonds: broken C1–C2, O3–H4; formed C2–H4
barrier: 347 kJ/mol
reaction energy: -4 kJ/mol


reactant: C[C@H:3]([C@H:2](C#[CH:1])CON)[NH2:4]
product: C[CH:3]=[NH:4].NOC[CH:2]=C=[CH2:1]
bonds: broken C2–C3, N4–H5; formed C1–H5
barrier: 204 kJ/mol
reaction energy: 75 kJ/mol

reactant: C#C[C@@H:1]([C@@H](C)N)[CH2:2][O:3]N
product: C#C[C:1](C(C)N)=[CH2:2].N[OH:3]
bonds: broken C1–H4, C2–O3; formed O3–H4
barrier: 282 kJ/mol
reaction energy: 50 kJ/mol

reactant: C[C@H]([C@@H](CON)[C:2]#[CH:1])[NH2:3]
product: C[C@@H]1[C@@H](CON)[C:2](=[CH2:1])[NH:3]1
bonds: broken N3–H4; formed C1–H4, C2–N3
barrier: 302 kJ/mol
reaction energy: -46 kJ/mol